Calculated relative energies of isomers, kcal/mol (electronic energies, gas phase; best shapes found; machine-learned potential, ±0.5 kcal/mol)

NC(=S)C(F)S < NC(CF)=S=S < N=C(CF)SS < N/C(=C/F)SS < N[C]C(F)SS
0, 3, 7, 16, 42

O=CCc1cccs1 < O/C=C\c1cccs1 < O=C/C=C1\CC=CS1 < O=C[C@H]1[C@@H]2C=CS[C@H]12
0, 3, 12, 22